Calculated reaction energies (gas phase, no zero-point energy; reactants and products apart; closed-shell steps only)

reactant: BrCNC1=CN1
product: N=C[C]NCBr
reaction energy: -86 ± 2 kJ/mol

reactant: BrCNC1=CN1
product: Br.C=NC1=CN1
reaction energy: +83 ± 2 kJ/mol

reactant: BrCNC1=CN1
product: CBr.N=C1C=N1
reaction energy: -32 ± 2 kJ/mol

reactant: BrCNC1=CN1
product: N#C[CH-][NH2+]CBr
reaction energy: -85 ± 2 kJ/mol

* * *

reactant: C=C(N)C1=C(S)OCOC1=C
product: C=C1OCOC(=S)/C1=C(\C)N
reaction energy: -55 ± 3 kJ/mol

reactant: C=C(N)C1=C(S)OCOC1=C
product: C=C(N)C(=C=S)C(=C)OCO
reaction energy: +76 ± 3 kJ/mol

reactant: C=C(N)C1=C(S)OCOC1=C
product: C=C=C(C(=C)N)C(=O)S.C=O
reaction energy: +121 ± 3 kJ/mol

reactant: C=C(N)C1=C(S)OCOC1=C
product: C=C([NH-])C1C(=C)OCOC1=[SH+]
reaction energy: +261 ± 9 kJ/mol

* * *

reactant: CCC[NH+]1[BH2-]C(C)(C(=O)F)C1
product: BNCCC.C=C(C)C(=O)F
reaction energy: +17 ± 3 kJ/mol

reactant: CCC[NH+]1[BH2-]C(C)(C(=O)F)C1
product: C=C1[BH2-][NH+](CCC)C1.O[C]F
reaction energy: +362 ± 3 kJ/mol

reactant: CCC[NH+]1[BH2-]C(C)(C(=O)F)C1
product: C=[N+]1[BH2-]C(C)(C(=O)F)C1.CC
reaction energy: +112 ± 3 kJ/mol

* * *

reactant: ClP1CC2=CC1ON2
product: N=C1CP(Cl)C1C=O
reaction energy: -404 ± 2 kJ/mol

reactant: ClP1CC2=CC1ON2
product: ClP1CC12C=CON2
reaction energy: -225 ± 2 kJ/mol

reactant: ClP1CC2=CC1ON2
product: [O-]/[NH+]=C1\C=CP(Cl)C1
reaction energy: -300 ± 2 kJ/mol

* * *

reactant: CCOC(O)(CC)CBr
product: CCC(=O)CBr.CCO
reaction energy: +55 ± 3 kJ/mol

reactant: CCOC(O)(CC)CBr
product: CC/C(O)=C/Br.CCO
reaction energy: +84 ± 3 kJ/mol

reactant: CCOC(O)(CC)CBr
product: CCO/C(=C\Br)CC.O
reaction energy: +98 ± 3 kJ/mol

reactant: CCOC(O)(CC)CBr
product: C=C.CCC(O)(O)CBr
reaction energy: +72 ± 3 kJ/mol

reactant: CCOC(O)(CC)CBr
product: CBr.CCOC(=O)CC
reaction energy: -8 ± 3 kJ/mol

reactant: CCOC(O)(CC)CBr
product: CC.CCOC(=O)CBr
reaction energy: +7 ± 3 kJ/mol

* * *

reactant: CC1(C)C[C@H]2CC(=O)[C@@H](C1)O2
product: CC1(C)C[C@H]2[OH+][C@H](C=C2[O-])C1
reaction energy: +274 ± 2 kJ/mol

reactant: CC1(C)C[C@H]2CC(=O)[C@@H](C1)O2
product: C=C(O)C1CC(C)(C)C=CO1
reaction energy: +86 ± 2 kJ/mol

reactant: CC1(C)C[C@H]2CC(=O)[C@@H](C1)O2
product: CC1(C)C=CCC(=O)C(O)C1
reaction energy: +33 ± 2 kJ/mol

reactant: CC1(C)C[C@H]2CC(=O)[C@@H](C1)O2
product: CC1(C)C=CC(=O)CC(O)C1
reaction energy: +42 ± 2 kJ/mol

* * *

reactant: CCS[C@H](C)[C@@H](C)CCN
product: C=N.CCSC(C)C(C)C
reaction energy: +87 ± 3 kJ/mol

reactant: CCS[C@H](C)[C@@H](C)CCN
product: CCSC(CCN)C(C)C
reaction energy: -2 ± 3 kJ/mol

reactant: CCS[C@H](C)[C@@H](C)CCN
product: CCC[C@@H](S)[C@@H](C)CCN
reaction energy: +2 ± 3 kJ/mol

* * *

reactant: C=NC1SC1=O.N#CCC=N
product: C=NC([S-])C(=O)/[NH+]=C\CC#N
reaction energy: +23 ± 3 kJ/mol

* * *

reactant: CS[C@]1(Cl)C=C[C@H](C)C1
product: CSC1=CC=C(C)C1.Cl
reaction energy: +43 ± 3 kJ/mol

reactant: CS[C@]1(Cl)C=C[C@H](C)C1
product: C=S.CC1CC=C(Cl)C1
reaction energy: +114 ± 3 kJ/mol

* * *

reactant: CO[C@]1(CO)[C@@H](N)[C@@]1(C)N
product: C=O.CO[C@@H]1[C@@H](N)[C@@]1(C)N
reaction energy: +91 ± 3 kJ/mol

* * *

reactant: C#COC1=C(C)CC(C)C1=S
product: C=C=[O+]C1=C([S-])C(C)CC1=C
reaction energy: +151 ± 9 kJ/mol

reactant: C#COC1=C(C)CC(C)C1=S
product: C[C@H]1C[C@@]2(C)C=C=[O+]C2=C1[S-]
reaction energy: +137 ± 9 kJ/mol

reactant: C#COC1=C(C)CC(C)C1=S
product: C=C=[O+]C1=C([S-])C(C)C=C1C
reaction energy: +143 ± 9 kJ/mol

reactant: C#COC1=C(C)CC(C)C1=S
product: C#COC1=C(S)C(C)C=C1C
reaction energy: +29 ± 3 kJ/mol

reactant: C#COC1=C(C)CC(C)C1=S
product: C#CO/C(C=S)=C(\C)CC=C
reaction energy: +119 ± 3 kJ/mol

reactant: C#COC1=C(C)CC(C)C1=S
product: C#CO[C@]12C[C@H](C[C@H]1C)C2=S
reaction energy: +79 ± 3 kJ/mol

* * *

reactant: CO/C(C(C)=O)=C(/N)F
product: CO/C(C(=N)F)=C(\C)O
reaction energy: -2 ± 3 kJ/mol

reactant: CO/C(C(C)=O)=C(/N)F
product: COC(=C=N)C(C)=O.F
reaction energy: +119 ± 3 kJ/mol

reactant: CO/C(C(C)=O)=C(/N)F
product: C=C(O)/C(OC)=C(\N)F
reaction energy: +74 ± 3 kJ/mol